Isomers, calculated energies in kcal/mol (electronic energies, gas phase; best shapes found; from a machine-learned potential, ±0.6 kcal/mol)

isomer,energy
N#CC(=N)C=C(O)O,0.0
N#C[C@@H]1N[C@H]1C(=O)O,8.4
N=C=C1NC1C(=O)O,47.5
N#CC1NC1=C(O)O,49.4

---

isomer,energy
CC1(C)CCC(P)C1=O,0.0
CO[C@@]12P[C@@H]1CC[C@H]2C,24.3
COC1=C(C)CCC1P,24.8
CC/C(C)=C(\C=P)OC,38.5